Calculated reactions (gas phase, electronic energies; closed-shell steps only; ±0.6 kcal/mol)

reactant: C=C(F)S/C(C)=C\CO
product: C[C-]1[S+]=C(F)CC1CO
barrier: 57.0 kcal/mol

reactant: C=C(F)S/C(C)=C\CO
product: C=C=CCO.CC(F)=S
barrier: 58.1 kcal/mol